Calculated reactions and barriers (gas phase, no zero-point energy; relative to separate molecules; products apart, ions in contact; closed-shell steps only; machine-learned potential, ±0.6 kcal/mol)

CC1=C2SON(C)[N:1]12.FC1=CN=[PH:2]=C1F>>CC1=C2SON(C)[NH+:1]12.Fc1c[n-][p:2]c1F
broken P2-H3; formed N1-H3
Ea = 8.2 kcal/mol, reaction energy 6.9 kcal/mol


C1=C([BH2:3])CO1.FC(=S)[C:2](Cl)=[CH2:1]>>FC(=S)[CH:2](Cl)[CH2:1][BH:3]C1=COC1
broken B3-H4; formed C1-B3, C2-H4
Ea = 8.8 kcal/mol, reaction energy -35.5 kcal/mol

C1=C([BH2:3])CO1.FC(C(Cl)=[CH2:1])=[S:2]>>F/C(=C(\Cl)[CH2:1][BH:3]C1=COC1)[SH:2]
broken B3-H4; formed C1-B3, S2-H4
Ea = 19.0 kcal/mol, reaction energy -29.1 kcal/mol

BC1=[CH:3]O[CH2:4]1.FC(=S)[C:2](Cl)=[CH2:1]>>BC1=[CH:4]O[C@H:3]1[C@@:2](Cl)(C(F)=S)[CH3:1]
broken C4-H5; formed C1-H5, C2-C3
Ea = 33.8 kcal/mol, reaction energy -28.1 kcal/mol


CC[C:2](C=N)(C=[CH2:1])[O:3][CH3:4]>>CC/[C:2](C=N)=C\[CH3:1].[O:3]=[CH2:4]
broken C2-O3, C4-H5; formed C1-H5
Ea = 48.4 kcal/mol, reaction energy 3.9 kcal/mol

C=C[C:1](C=N)([CH2:2]C)[O:3]C>>C=C/[C:1](C=N)=[CH:2]/C.C[OH:3]
broken C1-O3, C2-H4; formed O3-H4
Ea = 69.2 kcal/mol, reaction energy 13.5 kcal/mol

CC[C:3](C=[NH:4])(OC)[CH:2]=[CH2:1]>>CC/[C:3](=C\[NH2:4])OC.[CH:1]#[CH:2]
broken C1-H5, C2-C3; formed N4-H5
Ea = 69.6 kcal/mol, reaction energy 40.4 kcal/mol

C=C[C:1](CC)([CH:2]=N)[O:3]C>>C=C[C:1](CC)=[C:2]=N.C[OH:3]
broken C1-O3, C2-H4; formed O3-H4
Ea = 77.7 kcal/mol, reaction energy 18.7 kcal/mol

CCC(C=[NH:3])(OC)[CH:2]=[CH2:1]>>CCC1(OC)C=[N:3][CH2:1][CH2:2]1
broken N3-H4; formed C1-N3, C2-H4
Ea = 89.6 kcal/mol, reaction energy -15.3 kcal/mol


C/[C:1](F)=C(Cl)/N=C\[NH2:2]>>C[CH:1](F)/C(Cl)=N\C=[NH:2]
broken N2-H3; formed C1-H3
Ea = 37.0 kcal/mol, reaction energy 1.7 kcal/mol

C/[C:1](F)=C(Cl)/N=[CH:2]\N>>C[C@:1]1(F)C(Cl)=N[C@@H:2]1N
formed C1-C2
Ea = 54.3 kcal/mol, reaction energy 6.9 kcal/mol

C/[C:1]([F:2])=[C:3](/N=C\[NH2:5])[Cl:4]>>C[C:1](=[C:3]=NC=[NH:5])[Cl:4].[FH:2]
broken C1-F2, C3-Cl4, N5-H6; formed C1-Cl4, F2-H6
Ea = 66.5 kcal/mol, reaction energy 27.4 kcal/mol

C/C(F)=C(Cl)/[N:1]=C\[NH2:2]>>C/C(F)=C(\Cl)[NH:1]C=[NH:2]
broken N2-H3; formed N1-H3
Ea = 79.0 kcal/mol, reaction energy 2.0 kcal/mol


CC(C)(O)[N:2]=[CH2:1].NC1O[CH:4]=C1[NH2:3]>>CC(C)(O)[N:2]([CH3:1])[C@@H:4]1O[C@@H](N)C1=[NH:3]
broken N3-H5; formed C1-H5, N2-C4
Ea = 39.6 kcal/mol, reaction energy -26.3 kcal/mol


C[C@@H]([OH:1])[C@@:2](C)([NH2:3])[NH:4]N>>CC([OH:1])/[C:2](C)=[N:4]/N.[NH3:3]
broken O1-H5, C2-N3, N4-H6; formed O1-H6, N3-H5
Ea = 43.2 kcal/mol, reaction energy 5.8 kcal/mol

C[C@@H](O)[C@@:1](C)([NH2:2])[NH:3]N>>CC(O)/[C:1](C)=[N:3]\N.[NH3:2]
broken C1-N2, N3-H4; formed N2-H4
Ea = 53.1 kcal/mol, reaction energy 9.4 kcal/mol

C[C@@H](O)[C@@:1](C)([NH2:2])[NH:3]N>>CC(O)[C:1](C)=[NH:2].N[NH2:3]
broken C1-N3, N2-H4; formed N3-H4
Ea = 53.7 kcal/mol, reaction energy 17.1 kcal/mol

C[C@@H:1](O)[C@@:2](C)(N)[NH:3]N>>C/[C:2](N)=[N:3]/N.C[CH2:1]O
broken C1-C2, N3-H4; formed C1-H4
Ea = 80.6 kcal/mol, reaction energy 8.4 kcal/mol